Calculated relative energies of isomers, kcal/mol (gas phase, electronic energies; best shapes found; machine-learned potential, ±0.5 kcal/mol)

O=C[C@H]1CCC[C@@]1(O)CO < CCC/C(=C\O)C(=O)CO < O/C=C1\CCCC1(O)CO
0, 6, 8

NCC(=O)CNN < NC/C(O)=C/NN < N/C=C(/O)CNN < NC/C(O)=C\NN
0, 8, 11, 14

CCCB(CC)N(C)C(C)=N < CCCB(CC)N(C)CC=N < CCC[BH-](CC)[N+]1(C)CC1=N
0, 8, 64

CC(C)=COCC=O < C=C(C)C(C=O)OC < C=C(C)COCC=O < C=C(C)[C@H]1OC[C@@H]1O
0, 2, 4, 10

C/C(=C/Cl)C(F)Cl < C=C(CCl)C(F)Cl < F[C@]1(CCl)C[C@H]1Cl < F[C@H]1C[C@@]1(Cl)CCl
0, 1, 11, 12

C/C=C/C(O)=N/C < C/C=C\C(O)=N\C < CNC(C)C=C=O < CC1C=C(O)N1C
0, 3, 11, 24

NCCC(=O)CC(N)=S ≈ N[C@H]1CC(=O)C[C@@]1(N)S < N[C@H]1CC(=O)C[C@@]1([NH3+])[S-] < C=C(O)CC(N)(S)C=N < N[C@@]1(S)C[C@@]2(O)C[C@@H]1N2
0, 0, 19, 23, 27

N#C[C@H]1COC[C@]1(N)Cl < C=C(C#N)C(N)(Cl)CO < N=C=CCOCC(=N)Cl
0, 6, 36

CC(=O)N(C)C(C)=O < CO/C(C)=N/C(C)=O < C=C(O)N(C)C(C)=O
0, 15, 17

N[C@H](S)C1=N[C@H]1F < N[C@@H]1S[C@]12N[C@H]2F < [NH3+][C@H]([S-])C1=N[C@H]1F
0, 1, 20